Easiest reactions found, calculated (gas phase, electronic energies; reactants and products apart; closed-shell steps only; from a machine-learned potential)

BC/C(C)=C(/N=S)SP
- BCC(C)C1=NSPS1: ΔE -50.2 ± 2.1 kcal/mol, activation energy 58.9 ± 2.1 kcal/mol

C/C=C(\Br)C(=O)CC
- CCC1=C(Br)C(C)O1: ΔE +25.3 ± 0.6 kcal/mol, activation energy 51.2 ± 0.6 kcal/mol  (ring closure (ring of 4))
- C=C/C(Br)=C(\O)CC: ΔE +11.9 ± 0.6 kcal/mol, activation energy 69.6 ± 0.6 kcal/mol  ([1,5] hydrogen shift)
- C=C.CCC(Br)=C=O: ΔE +39.4 ± 0.6 kcal/mol, activation energy 69.8 ± 0.6 kcal/mol  (loss of ethylene)
- CCC1(Br)CCC1=O: ΔE +3.8 ± 0.6 kcal/mol, activation energy 70.3 ± 2.1 kcal/mol
- C/C=C(O)/C(Br)=C/C: ΔE +10.2 ± 0.6 kcal/mol, activation energy 72.3 ± 0.6 kcal/mol  ([1,3] hydrogen shift)

CCNC(F)SC
- CC/N=C\SC.F: ΔE +9.2 ± 0.5 kcal/mol, activation energy 33.5 ± 0.5 kcal/mol  (loss of hydrogen fluoride)
- CC/N=C/SC.F: ΔE +7.4 ± 0.5 kcal/mol, activation energy 42.4 ± 0.5 kcal/mol  (loss of hydrogen fluoride)
- CC/N=C/F.CS: ΔE +18.7 ± 0.5 kcal/mol, activation energy 58.5 ± 0.5 kcal/mol  (loss of methanethiol)
- CC[NH+](C)C(F)[S-]: ΔE +21.7 ± 0.5 kcal/mol, activation energy 74.6 ± 0.5 kcal/mol  ([1,3] shift of a group)
- CCNC=S.CF: ΔE +10.8 ± 0.5 kcal/mol, activation energy 79.5 ± 0.5 kcal/mol  (loss of fluoromethane)

C[C@]1(O)CBO[C@@H]1Cl
- CC1(O)C=[O+][BH-](Cl)C1: ΔE +6.3 ± 0.6 kcal/mol, activation energy 30.1 ± 0.6 kcal/mol
- CC1=CBOC1Cl.O: ΔE +10.1 ± 0.6 kcal/mol, activation energy 59.9 ± 0.6 kcal/mol  (loss of water)
- BCC(C)(O)C(=O)Cl: ΔE +42.0 ± 0.6 kcal/mol, activation energy 62.1 ± 0.6 kcal/mol
- CC1(C)OBOC1Cl: ΔE -32.4 ± 0.6 kcal/mol, activation energy 67.6 ± 0.6 kcal/mol
- CC1=C(Cl)OBC1.O: ΔE +15.4 ± 0.6 kcal/mol, activation energy 75.4 ± 0.6 kcal/mol  (loss of water)
- C=C1CBOC1Cl.O: ΔE +16.3 ± 0.6 kcal/mol, activation energy 75.8 ± 0.6 kcal/mol  (loss of water)
- CBOC(Cl)C(C)=O: ΔE +6.0 ± 0.6 kcal/mol, activation energy 83.4 ± 0.6 kcal/mol

CC1(C)CON/C1=C/Cl
- CC1(C)CON=C1CCl: ΔE -16.7 ± 0.6 kcal/mol, activation energy 54.3 ± 0.6 kcal/mol  ([1,3] hydrogen shift)

CO[N-]/N=C\SC
- C=S=C[N-]NOC: ΔE +25.2 ± 0.5 kcal/mol, activation energy 38.1 ± 0.6 kcal/mol  ([1,5] hydrogen shift)
- CSC(C)/N=N\[O-]: ΔE -28.4 ± 0.5 kcal/mol, activation energy 48.9 ± 2.1 kcal/mol  ([1,4] shift of a group)

BC1C=C(C=S)CCO1
- [BH2-]1SC=C2CC[O+]=CC12: ΔE -14.5 ± 0.7 kcal/mol, activation energy 24.5 ± 0.6 kcal/mol
- S=CC1=CBCOCC1: ΔE -8.7 ± 0.6 kcal/mol, activation energy 39.9 ± 0.6 kcal/mol
- S/C=C1/CCO[C@H]2B[C@@H]12: ΔE +18.6 ± 0.6 kcal/mol, activation energy 44.1 ± 0.7 kcal/mol
- [SH+]=CC1=CCO[C@H]2[BH2-][C@@H]12: ΔE +41.9 ± 2.1 kcal/mol, activation energy 64.0 ± 2.1 kcal/mol
- S=CC1=CC[OH+][C@H]2[BH2-][C@@H]12: ΔE +43.8 ± 0.7 kcal/mol, activation energy 72.1 ± 0.8 kcal/mol

C=C1CC=C(C=O)C1
- CC1=CC(C=O)=CC1: ΔE -6.2 ± 0.3 kcal/mol, activation energy 106.9 ± 2.0 kcal/mol  ([1,3] hydrogen shift)

FC1=NNO1.O=CCOCl
- O[C@H](COCl)[C@@]1(F)N=NO1: ΔE -29.4 ± 0.7 kcal/mol, activation energy 22.4 ± 0.7 kcal/mol  (addition)

C1C2=C1SP2
- P=C1CC1=S: ΔE -16.9 ± 0.4 kcal/mol, activation energy 18.1 ± 0.5 kcal/mol  (ring opening)
- C=C1C=PS1: ΔE -61.5 ± 0.4 kcal/mol, activation energy 34.5 ± 0.5 kcal/mol

C=C(C=N)COC(=C)N
- C=C(C=N)CCC(N)=O: ΔE -37.5 ± 0.6 kcal/mol, activation energy 20.8 ± 0.6 kcal/mol  ([3,3] sigmatropic shift)
- CC1(C=N)COC(=N)C1: ΔE -28.3 ± 0.6 kcal/mol, activation energy 47.2 ± 0.6 kcal/mol
- C=C(C=N)CO.C=C=N: ΔE +21.7 ± 0.6 kcal/mol, activation energy 59.2 ± 0.6 kcal/mol

C/N=C/C#CN.CC1=CC1(C)F
- C/N=C/C(=C=N)[C@]1(C)C[C@@]1(C)F: ΔE -56.2 ± 0.8 kcal/mol, activation energy 21.4 ± 0.8 kcal/mol  (addition)